Lowest calculated barriers found (gas phase, no zero-point energy; products apart; closed-shell steps only; from a machine-learned potential, ±0.7 kcal/mol)

NNC1=CCCC1(F)SF
  F.NNC1=CCC=C1SF   barrier 47 kcal/mol; energy change +9 kcal/mol  (loss of hydrogen fluoride)
  FS.NNC1=C(F)CC=C1   barrier 51 kcal/mol; energy change +31 kcal/mol
  F.NNC1=C(SF)CC=C1   barrier 55 kcal/mol; energy change +4 kcal/mol  (loss of hydrogen fluoride)
  N/N=C1/CCCC1(F)SF   barrier 71 kcal/mol; energy change -7 kcal/mol  ([1,3] hydrogen shift)